Lowest calculated barriers found (electronic energies, gas phase; relative to separate molecules)

reaction, barrier, reaction energy (kJ/mol)
CS/C(N)=N\O.Clc1coc(Cl)n1>>CS[C@]1(N)[C@H]2O[C@](Cl)(N=C2Cl)N1O  121 ± 4  +14 ± 4
CS/C(N)=N\O.Clc1coc(Cl)n1>>CSC(=N)N(O)C1(Cl)COC(Cl)=N1  170 ± 4  -31 ± 4
CS/C(N)=N\O.Clc1coc(Cl)n1>>CSC(=N)N(O)[C@H]1OC(Cl)=N[C@@H]1Cl  177 ± 4  -43 ± 4
CS/C(N)=N\O.Clc1coc(Cl)n1>>CS/C(N)=N\OC1(Cl)NC(Cl)=CO1  190 ± 4  -7 ± 4
CS/C(N)=N\O.Clc1coc(Cl)n1>>CS[C@](N)(N=O)[C@@H]1OC(Cl)=N[C@H]1Cl  197 ± 9  +6 ± 4
CS/C(N)=N\O.Clc1coc(Cl)n1>>CS/C(=N\O)NC1(Cl)N=C(Cl)CO1  209 ± 4  -34 ± 4